Easiest reactions found, calculated (electronic energies, gas phase; reactants and products apart; ±3 kJ/mol)

**C=P.CN(C)/C=C\C#N**

| product | barrier (kJ/mol) | reaction energy (kJ/mol) |
|---|---|---|
| CN(C)C1C=C=NPC1 | 119 | 21 |

---

**C=P.CN(C)/C=C/N**

| product | barrier (kJ/mol) | reaction energy (kJ/mol) |
|---|---|---|
| CPC(C=N)N(C)C | 59 | -124 |
| CN1CPCC1CN | 188 | -178 |
| CPCN(C)/C=C/N | 301 | -114 |

---

**C=P.CN(C)/C=C/S(C)(=O)=O**

| product | barrier (kJ/mol) | reaction energy (kJ/mol) |
|---|---|---|
| CPOS(C)(=O)=C=CN(C)C | 164 | 74 |
| CN(C)C1C=S(C)(=O)OCP1 | 187 | 84 |
| CN(C)/C=C/S(C)=O.CP=O | 238 | -52 |